Lowest calculated barriers found (gas phase, no zero-point energy; relative to separate molecules; from a machine-learned potential, ±0.9 kcal/mol)

product, barrier, reaction energy (kcal/mol)

**C=C(Br)C(N)F.CN1OC1=C=N**
CN1O[C@@]1(C#N)[C@@](C)(Br)[C@H](N)F	9.4	-71.9